Calculated relative energies of isomers, kcal/mol (electronic energies, gas phase; best shapes found; machine-learned potential)

C=C(C)C1C=CCCC1  0.0
C=CCC1C=CCCC1  2.6 ± 0.4
C1=CC(C2CC2)CCC1  8.0 ± 0.4

---

C=N[C@]1([SiH3])C(=C)[C@@]1(C)C(C)=S  0.0
C=N[C@]1([SiH3])C(=C)[C@]1(C)C(C)=S  0.1 ± 0.8
C#CC([SiH3])(N=C)/C(C)=C(/C)S  3.9 ± 0.8